[R]c1ccccn1 with furan ([4+2] cycloaddition): computed barriers for 5 substituents R (electronic energies, gas phase; relative to separate molecules; lowest routes found; from a machine-learned potential, ±1 kcal/mol)

R = carbamoyl: NC(=O)c1ccccn1.c1ccoc1 → NC(=O)[C@]12C=C[C@H](C=N1)[C@H]1C=CO[C@H]12

| R | barrier (kcal/mol) | reaction energy (kcal/mol) |
|---|---|---|
| hydroxymethyl | 33.7 | 8.4 |
| carbamoyl | 36.5 | 12.8 |
| dimethylphosphino | 36.6 | 10.7 |
| cyclopropyl | 38.8 | 11.1 |
| dimethylamino | 41.6 | 16.4 |